Isomers, calculated energies in kcal/mol (gas phase, no zero-point energy; best shapes found; machine-learned potential)

CC(=O)NCC(=O)CCl  0
CC1=NCC(O)(CCl)O1  4 ± 1
CC(=O)NC/C(O)=C\Cl  7 ± 1
CC(=O)N/C=C(/O)CCl  10 ± 1
CC1(Cl)NCC(=O)CO1  14 ± 1
C/C(O)=N\CC(=O)CCl  14 ± 1
CC1(O)NC/C(=C\Cl)O1  20 ± 1
C=C1NCC(O)(CCl)O1  20 ± 1

---

C[C@]1([C@@H]2CN2)N[Si@@H]([O-])[NH2+]1  0
C[C@](N)([C@@H]1CN1)[Si@H]1NO1  70 ± 1
[CH2-]/[NH+]=C/[C@](C)(N)[Si@H]1NO1  88 ± 1

---

CC(=O)CCC(=O)C1CCC1  0
CC1(O)CC=C(C2CCC2)O1  8 ± 1
CC(=O)C/C=C(\O)C1CCC1  9 ± 1
C=C1CCC(O)(C2CCC2)O1  10 ± 1
C=C(O)CCC(=O)C1CCC1  14 ± 1

---

C=C1O[C@]2(NC=O)C[C@H]12  0
C=C1O[C@]2(/N=C/O)C[C@H]12  8 ± 1
C=C([O-])C1C/C1=[NH+]\C=O  40 ± 2

---

CP(C)CC=O  0
C=COP(C)C  1 ± 1
CP(C)/C=C\O  5 ± 1

---

O=C(O)CC(=O)/C=C\O  0
O=C/C=C(\O)CC(=O)O  1 ± 1
O=CC/C(O)=C/C(=O)O  1 ± 1
O=CCC(=O)CC(=O)O  4 ± 1
O=C/C=C(/O)CC(=O)O  6 ± 1
O=CC/C(O)=C\C(=O)O  7 ± 1
O=C(O)CC(=O)/C=C/O  8 ± 1
O=CCC(=O)C=C(O)O  9 ± 1
O=C1C=C(O)OC(O)C1  11 ± 1
O=C1C=COC(O)(O)C1  11 ± 1
O=C(O)/C=C1/CC(O)O1  23 ± 1
O=C/C=C1/CC(O)(O)O1  32 ± 1

---

CS(=O)(=O)/C=C\Cc1ccc(C#N)cc1  0
CS(=O)(=O)[C@H]1C[C@@H]1c1ccc(C#N)cc1  1 ± 1
CS(=O)(O)=C=CCc1ccc(C#N)cc1  55 ± 1

---

Cc1nc(F)sc1C=N  0
CC1=NC1(C=N)C(F)=S  46 ± 1
CC1=N[C@]2(F)S[C@]12C=N  57 ± 1

---

COC(C=O)CCl  0
C=CC(Cl)OOC  62 ± 1
COO/C=C\CCl  62 ± 1

---

C=CCC(=O)S  0
CC(=O)CC=S  3 ± 1
O=C1CC(S)C1  8 ± 1
CC(S)C=C=O  9 ± 1
C=C(O)CC=S  14 ± 1
OC1=CC(S)C1  21 ± 1